Isomers by computed energy, kcal/mol (gas phase, no zero-point energy; best shapes found; ±0.6 kcal/mol)

isomer,energy
N=C=NC(=O)COS,0
N#CNC1COSO1,11
N#C/N=C\COSO,14
N#C/N=C/COSO,14
N=C=NC1COSO1,14
COSO/C=N/C#N,16

isomer,energy
C[C@@]12CN[C@@](Br)(CO1)[C@H]2N,0
C[C@]12CN[C@](Br)(CO1)NC2,1
CC1(CN)CN=C(Br)CO1,4
C/C(=C/N=C(/Br)CO)CN,15
C/C(=C\N=C(\Br)CO)CN,18
C=C(CN)C/N=C(/Br)CO,18